Calculated reaction energies (electronic energies, gas phase; relative to separate molecules; products apart, ions in contact; closed-shell steps only; machine-learned potential, ±0.02 eV)

COCF.O=CO
- COC=O.OCF: energy change 0.13 eV
- COC(O)OCF: energy change 0.00 eV
- COC.O=C(O)F: energy change -0.13 eV
- O.O=CCOCF: energy change 0.45 eV
- OC(O)COCF: energy change -0.10 eV  (addition)
- COC(F)C(O)O: energy change -0.13 eV  (addition)
- OCOCOCF: energy change 0.19 eV  (addition)


CC(=O)CCF.O=CO
- CC(O)(CCF)OC=O: energy change -0.35 eV  (addition)
- C=C(CCF)OC(O)O: energy change 0.52 eV  (addition)
- C/C(=C\CF)OC(O)O: energy change 0.52 eV  (addition)


CCF.O=CO
- CCOC(O)F: energy change -0.12 eV
- OC(O)CCF: energy change -0.07 eV  (addition)
- CC(F)C=O.O: energy change 0.42 eV
- CC(F)C(O)O: energy change -0.15 eV  (addition)
- OCOCCF: energy change 0.58 eV  (addition)


NC(=O)CF.O=CO
- NC(O)(CF)OC=O: energy change 0.16 eV  (addition)
- NC(O)OC(=O)CF: energy change 0.17 eV
- N/C(=C\F)OC(O)O: energy change 1.18 eV  (addition)
- O=C(CF)NC(O)O: energy change 0.07 eV  (addition)


CSCF.O=CO
- O.O=CCSCF: energy change 0.42 eV
- OC(O)CSCF: energy change -0.01 eV  (addition)


O=CO.OCF
- OC(O)OCF: energy change -0.16 eV  (addition)
- O.O=COCF: energy change -0.07 eV
- O.OCF.[C-]#[O+]: energy change 0.39 eV  (loss of water)
- OCOC(O)F: energy change -0.23 eV


FCc1ccco1.O=CO
- O=COC1(CF)CC=CO1: energy change -0.01 eV  (addition)
- O=COC1C=C(CF)OC1: energy change 0.06 eV  (addition)
- O=COC1CC=C(CF)O1: energy change -0.08 eV  (addition)
- O=C(O)[C@@H]1C=C[C@@H](CF)O1: energy change -0.28 eV  (addition)
- OCOC1C=CO/C1=C/F: energy change 1.35 eV  (addition)


C#[N+][O-].N#CCCF
- FCCc1ncno1: energy change -2.33 eV  ([3+2] cycloaddition)
- C#[N+]OCCC#N.[F-]: energy change 2.32 eV  (substitution at carbon)


C#[N+][O-].NC(=O)CF
- N=C(CF)O/C=N\O: energy change -0.49 eV  (addition)
- NC1(CF)OC=NO1: energy change -0.95 eV  ([3+2] cycloaddition)
- O=C(CF)N/C=N\O: energy change -1.11 eV  (addition)
- C#N.O=C(CF)[NH2+][O-]: energy change 1.12 eV  (substitution at oxygen)
- N=C1CO1.O/N=C\F: energy change 1.33 eV
- C#N.NC1(CF)OO1: energy change 1.25 eV


C#[N+][O-].OB(O)CF
- O/N=C\OB(O)CF: energy change -1.01 eV  (addition)
- OB(O)CF.[C-]#[N+]O: energy change 0.64 eV  (hydrogen shift, carried by another molecule)
- C#N.OOB(O)CF: energy change 0.75 eV


C#[N+][O-].C[Si](C)(C)CF
- C[Si](C)(C)C(F)/C=N\O: energy change -1.57 eV  (addition)
- C/C=N\O[Si](C)(C)CF: energy change -2.43 eV


C#[N+][O-].OCCF
- C#N.[O-][OH+]CCF: energy change 2.23 eV  (substitution at oxygen)
- OCCF.[C-]#[N+]O: energy change 0.64 eV  (hydrogen shift, carried by another molecule)